Calculated reaction path (electronic energies, gas phase; machine-learned potential, ±0.6 kcal/mol)

C/C=C(\CC)[SiH2]CN → C/C=C(\CC)[SiH-]C[NH3+] ([1,3] hydrogen shift)

Reactant (Å):
C -1.194 1.536 -2.447
C -0.041 1.194 -1.552
C -0.104 0.815 -0.264
C -1.415 0.662 0.479
C -2.042 -0.713 0.255
Si 1.470 0.429 0.646
C 1.548 -1.370 1.193
N 2.843 -1.627 1.837
H -1.070 2.536 -2.861
H -1.232 0.846 -3.291
H -2.151 1.493 -1.933
H 0.937 1.265 -2.019
H -2.117 1.440 0.173
H -1.248 0.811 1.548
H -2.968 -0.819 0.821
H -2.264 -0.865 -0.801
H -1.362 -1.506 0.566
H 2.624 0.696 -0.245
H 1.578 1.277 1.853
H 1.324 -2.028 0.345
H 0.760 -1.533 1.932
H 3.599 -1.477 1.183
H 2.910 -2.589 2.141

Transition state (Å), 57 kcal/mol above it:
C -1.513 1.777 -2.263
C -0.223 1.344 -1.632
C -0.068 0.754 -0.434
C -1.254 0.398 0.438
C -1.920 -0.902 -0.012
Si 1.653 0.444 0.254
C 1.740 -1.372 0.974
N 2.499 -1.035 2.240
H -1.475 2.836 -2.524
H -1.689 1.230 -3.192
H -2.370 1.618 -1.613
H 0.668 1.541 -2.222
H -1.993 1.202 0.438
H -0.927 0.294 1.477
H -2.741 -1.179 0.650
H -2.313 -0.800 -1.022
H -1.202 -1.722 -0.026
H 2.529 0.462 -0.961
H 2.354 0.190 2.040
H 2.266 -2.147 0.422
H 0.762 -1.749 1.265
H 3.481 -1.274 2.174
H 2.116 -1.441 3.088

Product (Å), at +52 kcal/mol:
C -1.480 1.608 -2.398
C -0.191 1.256 -1.715
C -0.039 0.796 -0.460
C -1.238 0.514 0.423
C -1.930 -0.797 0.052
Si 1.680 0.643 0.315
C 1.655 -1.197 0.998
N 2.486 -1.117 2.276
H -1.440 2.625 -2.791
H -1.664 0.949 -3.249
H -2.337 1.538 -1.731
H 0.704 1.406 -2.314
H -1.962 1.332 0.371
H -0.918 0.471 1.469
H -2.734 -1.037 0.751
H -2.354 -0.740 -0.949
H -1.221 -1.624 0.051
H 2.543 0.457 -0.906
H 2.276 -0.179 2.661
H 2.090 -1.996 0.399
H 0.657 -1.485 1.319
H 3.475 -1.090 2.036
H 2.324 -1.864 2.949

Changing bonds at start, saddle and product (Å; atoms numbered as listed): Si6–H19 1.48, 1.93, 2.56; N8–H19 3.17, 1.25, 1.04